Calculated reaction energies (gas phase, no zero-point energy; products apart)

CC[C@](N)(S)C[C@@H]1CN1

| product | reaction energy (kJ/mol) |
|---|---|
| CC[C@]([NH3+])([S-])C[C@@H]1CN1 | +54 ± 3 |
| [CH2-]/[NH+]=C\CC(N)(S)CC | +89 ± 3 |

C=CC(C)(Br)C(=O)OCC

| product | reaction energy (kJ/mol) |
|---|---|
| Br.C=CC(=C)C(=O)OCC | +72 ± 3 |
| C=C.C=CC(C)(Br)C(=O)O | +80 ± 3 |
| C[C@H]1OC(=O)[C@@](C)(Br)[C@@H]1C | -88 ± 3 |
| C=C=C(C)Br.CCO[C]O | +342 ± 3 |
| C=CC(C)(Br)[C]O.CC=O | +316 ± 3 |

C[C@H]1CO[C@H](O)O1

| product | reaction energy (kJ/mol) |
|---|---|
| CC(CO)OC=O | -22 ± 1 |
| CC(O)COC=O | -22 ± 1 |
| C=CCOC(O)O | +53 ± 1 |
| CC1CO1.O=CO | +94 ± 1 |
| CC(C)=O.O=CO | -26 ± 1 |

O=C(O)CC1CN1B(O)O

| product | reaction energy (kJ/mol) |
|---|---|
| C=[N+]([CH-]CC(=O)O)B(O)O | +116 ± 3 |
| O=C(O)CC/C=N\B(O)O | -41 ± 3 |
| CC1CN1B(O)O.O=C=O | -12 ± 3 |
| O.O=C=CC1CN1B(O)O | +181 ± 3 |